Isomers, calculated energies in kJ/mol (electronic energies, gas phase; best shapes found; machine-learned potential)

C=C(C)CC(=O)OC(C)C < CC1=CC(OC(C)C)OC1 < C=C1COC(OC(C)C)C1 < C=C(C)/C=C(\O)OC(C)C < C=C1CC(O)(OC(C)C)C1
0, 80 ± 2, 89 ± 2, 100 ± 2, 136 ± 2

CC(=O)OC(C)CS(C)(=O)=O < C=C(O)OC(C)CS(C)(=O)=O < CC(=O)OC(C)C=S(C)(=O)O < C=S(=O)(O)CC(C)OC(C)=O < CC(=O)OC1CS(C)(=O)(O)C1
0, 113 ± 3, 192 ± 3, 200 ± 3, 265 ± 3

CC/C=C/C(=O)OC(C)C < C=C(C)CC(=O)OC(C)C < C/C=C/CC(=O)OC(C)C < C=CCCC(=O)OC(C)C < CC(C)OC(=O)CC1CC1
0, 4 ± 2, 8 ± 2, 13 ± 2, 40 ± 2

CC(=O)OC(C)Cc1cccs1 < C[C@@H]1C=C2SC=C[C@H]2[C@@](C)(O)O1 < C[C@@H]1C=C2SC=C[C@@H]2[C@@](C)(O)O1 < C=C=CC(=S)CC(C)OC(C)=O < CC(=O)OC(C)C=C=C/C=C\S
0, 101 ± 4, 112 ± 4, 195 ± 4, 210 ± 4